Calculated reactions, lowest barriers found (gas phase, electronic energies; reactants and products apart; closed-shell steps only; machine-learned potential)

{
 "reactant": "C=C(S)C1(O)CCCO1",
 "reactions_kj_mol": [
  {
   "product": "C=C(S)C(=O)CCCO",
   "barrier": 177,
   "reaction_energy": 10,
   "error": 3
  },
  {
   "product": "C/C(S)=C(/O)CCC=O",
   "barrier": 204,
   "reaction_energy": 5,
   "error": 3
  },
  {
   "product": "CC(=S)C1(O)CCCO1",
   "barrier": 243,
   "reaction_energy": -15,
   "error": 3,
   "type": "[1,3] hydrogen shift"
  },
  {
   "product": "C[C@@]1(S)O[C@]12CCCO2",
   "barrier": 260,
   "reaction_energy": 45,
   "error": 3
  },
  {
   "product": "C=C(S)C1=CCCO1.O",
   "barrier": 268,
   "reaction_energy": 69,
   "error": 3,
   "type": "loss of water"
  },
  {
   "product": "C=CS.O=C1CCCO1",
   "barrier": 306,
   "reaction_energy": 14,
   "error": 3
  },
  {
   "product": "C=C(S)C(=O)OCCC",
   "barrier": 341,
   "reaction_energy": -33,
   "error": 3
  }
 ]
}

* * *

{
 "reactant": "C=[N+]=[N-].O=CCS",
 "reactions_kj_mol": [
  {
   "product": "SCC1CN=NO1",
   "barrier": 37,
   "reaction_energy": -54,
   "error": 2,
   "type": "[3+2] cycloaddition"
  },
  {
   "product": "SCC1N=NCO1",
   "barrier": 74,
   "reaction_energy": -107,
   "error": 2,
   "type": "[3+2] cycloaddition"
  },
  {
   "product": "CSCC=O.N#N",
   "barrier": 101,
   "reaction_energy": -298,
   "error": 9
  },
  {
   "product": "N#N.[CH2-][SH+]CC=O",
   "barrier": 113,
   "reaction_energy": -47,
   "error": 2,
   "type": "substitution at carbon"
  },
  {
   "product": "C#[N+][N-]C(O)CS",
   "barrier": 159,
   "reaction_energy": 29,
   "error": 2,
   "type": "addition"
  }
 ]
}

* * *

{
 "reactant": "CC(=N)CC=O.CC1(C)OC1N",
 "reactions_kj_mol": [
  {
   "product": "CC(=N)C[C@@H](O)N[C@H]1OC1(C)C",
   "barrier": 125,
   "reaction_energy": -68,
   "error": 4,
   "type": "addition"
  },
  {
   "product": "C/C(CC=O)=N/C(C)(C)C(N)O",
   "barrier": 202,
   "reaction_energy": -107,
   "error": 4
  }
 ]
}

* * *

{
 "reactant": "CC(=O)c1ccc(Cl)cc1.NN",
 "reactions_kj_mol": [
  {
   "product": "CC(O)(NN)c1ccc(Cl)cc1",
   "barrier": 132,
   "reaction_energy": -48,
   "error": 4,
   "type": "addition"
  },
  {
   "product": "CC(=O)[C@H]1C=C[C@](Cl)(NN)C=C1",
   "barrier": 206,
   "reaction_energy": 46,
   "error": 4,
   "type": "addition"
  },
  {
   "product": "CC(=O)[C@@H]1C=CC(Cl)=C[C@H]1NN",
   "barrier": 250,
   "reaction_energy": 73,
   "error": 4,
   "type": "addition"
  },
  {
   "product": "C.NNC(=O)c1ccc(Cl)cc1",
   "barrier": 267,
   "reaction_energy": -70,
   "error": 4
  },
  {
   "product": "CC(=O)C1=C[C@@H](NN)[C@H](Cl)C=C1",
   "barrier": 282,
   "reaction_energy": 53,
   "error": 4,
   "type": "addition"
  }
 ]
}

* * *

{
 "reactant": "C#CC/C=C/Cc1ccc(Cl)cc1",
 "reactions_kj_mol": [
  {
   "product": "Clc1ccc(C/C=C/C2C=C2)cc1",
   "barrier": 304,
   "reaction_energy": 77,
   "error": 4
  },
  {
   "product": "C#CC/C=C/C=C1/C=CC(Cl)=CC1",
   "barrier": 422,
   "reaction_energy": 100,
   "error": 4,
   "type": "hydrogen shift"
  }
 ]
}

* * *

{
 "reactant": "C/C=C(N)/N=C(\\P)CO",
 "reactions_kj_mol": [
  {
   "product": "CC/C(N)=N\\C(=P)CO",
   "barrier": 116,
   "reaction_energy": -37,
   "error": 3,
   "type": "[1,5] hydrogen shift"
  },
  {
   "product": "C/C=C(\\N)NC(=P)CO",
   "barrier": 277,
   "reaction_energy": -5,
   "error": 3
  },
  {
   "product": "C[C@@H]1C(=N)N1[C@@H](P)CO",
   "barrier": 294,
   "reaction_energy": 110,
   "error": 3
  }
 ]
}

* * *

{
 "reactant": "O=CCC(=O)CF",
 "reactions_kj_mol": [
  {
   "product": "C=C(O)CF.[C-]#[O+]",
   "barrier": 186,
   "reaction_energy": 31,
   "error": 2,
   "type": "loss of carbon monoxide"
  },
  {
   "product": "C=C(CF)OC=O",
   "barrier": 205,
   "reaction_energy": 11,
   "error": 2,
   "type": "[1,3] shift of a group"
  },
  {
   "product": "C=COC(=O)CF",
   "barrier": 218,
   "reaction_energy": 3,
   "error": 2,
   "type": "[1,3] shift of a group"
  },
  {
   "product": "O=C/C=C(/O)CF",
   "barrier": 249,
   "reaction_energy": 4,
   "error": 2,
   "type": "[1,3] hydrogen shift"
  },
  {
   "product": "O=C(/C=C/O)CF",
   "barrier": 250,
   "reaction_energy": 6,
   "error": 2,
   "type": "[1,3] hydrogen shift"
  },
  {
   "product": "O=C/C=C(\\O)CF",
   "barrier": 254,
   "reaction_energy": -23,
   "error": 2,
   "type": "[1,3] hydrogen shift"
  },
  {
   "product": "C=CO.O=C=CF",
   "barrier": 256,
   "reaction_energy": 203,
   "error": 2
  },
  {
   "product": "O=C(/C=C\\O)CF",
   "barrier": 265,
   "reaction_energy": -27,
   "error": 2,
   "type": "[1,3] hydrogen shift"
  },
  {
   "product": "OC1C/C(=C\\F)O1",
   "barrier": 268,
   "reaction_energy": 98,
   "error": 2
  },
  {
   "product": "OC1C/C(=C/F)O1",
   "barrier": 268,
   "reaction_energy": 98,
   "error": 2
  },
  {
   "product": "C=C=O.O=CCF",
   "barrier": 290,
   "reaction_energy": 108,
   "error": 2,
   "type": "loss of ketene"
  },
  {
   "product": "O=CC/C(O)=C\\F",
   "barrier": 293,
   "reaction_energy": 37,
   "error": 2,
   "type": "[1,3] hydrogen shift"
  },
  {
   "product": "O=C1COC(F)C1",
   "barrier": 305,
   "reaction_energy": -45,
   "error": 2
  },
  {
   "product": "CF.O=C=CC=O",
   "barrier": 365,
   "reaction_energy": 81,
   "error": 2,
   "type": "loss of fluoromethane"
  },
  {
   "product": "CC=O.O=C=CF",
   "barrier": 379,
   "reaction_energy": 164,
   "error": 2,
   "type": "loss of acetaldehyde"
  }
 ]
}

* * *

{
 "reactant": "OB(O)/C=C/CC1CCC1",
 "reactions_kj_mol": [
  {
   "product": "C1=CCC1.C=CCB(O)O",
   "barrier": 258,
   "reaction_energy": 117,
   "error": 3
  },
  {
   "product": "OB(O)C[C@@H]1C[C@@H]2CC[C@H]12",
   "barrier": 391,
   "reaction_energy": 37,
   "error": 3
  }
 ]
}